Isomers, calculated energies in kcal/mol (electronic energies, gas phase; best shapes found; from a machine-learned potential, ±0.4 kcal/mol)

CC#CC1C=CC=C1C  0.0
CC#C/C=C/CC#CC  28.3
CC1=C=CC2CC2=C1C  55.0

O=C(Cl)CC(F)F  0.0
O=CC(Cl)C(F)F  15.6
O/C(Cl)=C\C(F)F  18.1